Isomers, calculated energies in kcal/mol (gas phase, electronic energies; best shapes found; ±0.5 kcal/mol)

isomer,energy
CC1=CCCC1=S,0.0
CC1=CCC=C1S,7.2
CC1=C(S)CC=C1,7.3
CC1=C(S)C=CC1,7.5

isomer,energy
CN1CCOC1O,0.0
C/[N+]([O-])=C/CCO,37.4
CN(O)C1CCO1,50.1
CN(O)[C]CCO,69.3

isomer,energy
C[C@@]1(CCl)S[C@]1(C)F,0.0
C/C(=C\Cl)C(C)(F)S,4.7
C/C(=C\Cl)C(F)CS,6.4

isomer,energy
O=C1NCC1C(F)=S,0.0
C=CC(=N)OC(F)=S,14.7
FC(=S)OC1=CCN1,38.3
FC(=S)O[C@H]1[C@@H]2CN21,52.9

isomer,energy
CC1SN(O)CC12CCC2,0.0
CCC/C(=C\N=O)C(C)S,2.9
CC/C=C(\CN=O)C(C)S,7.0
CC(S)C1(CN=O)CCC1,11.5

isomer,energy
C=CC(=S)C(=O)S,0.0
C=CC(=S)C(O)=S,1.6
C=CC1(S)SC1=O,11.6

isomer,energy
C#C/C(CC)=N\C,0.0
C=C=C(CC)N=C,2.9
C#C[C-](CC)[NH+]=C,25.9

isomer,energy
C=CB1OCC1(C)O,0.0
C=CBC(C)(O)C=O,24.8
C[C@H]1B[C@@](C)(C=O)O1,42.0

isomer,energy
C/C=C/C/C=N\C,0.0
C=N[C@H]1C[C@H]1CC,5.1
C/N=C\[C@H]1C[C@H]1C,5.4
C=C[C@H]1C[C@H]1NC,10.9
C/C=C/C[C]NC,30.7

isomer,energy
CN[C@]12CC(C)=NN1C[C@H]2C,0.0
CNC1=C[C@H](C)N=NC[C@H]1C,6.9
C/N=C1/C[C@H](C)N=NC[C@H]1C,7.6
CNC1=C[C-](C)[NH+]=NCC1C,10.2
CNC1=C(C)CNN2[C@@H](C)[C@H]12,19.6